Addition: 6 computed examples (gas phase, no zero-point energy; relative to separate molecules; closed-shell steps only)

(reaction energy, barrier; kcal/mol)
FC(F)=S.Nc1conn1 | FC(F)(S)Nc1conn1 | -17 ± 1 | 20 ± 1
NC1=CC(=O)NC1=O.[CH2-][S+](C)C | C[S+](C)COc1cc(N)c([O-])[nH]1 | 41 ± 1 | 55 ± 1
C=CCC(=O)Cl.CCC(N)CBr | C=CC[C@@](O)(Cl)CC[C@H](N)CBr | -9 ± 1 | 86 ± 2
C=CC1(C)CP1.O=C=C1NC1Br | C[C@@]1(CCC(=O)C2=N[C@H]2Br)CP1 | -39 ± 1 | 16 ± 1
C=CC(S)CS.ClC1(Br)C=CC1 | C[C@H]([C@H](S)CS)[C@@H]1C=C[C@@]1(Cl)Br | -24 ± 1 | 40 ± 1
C=C(CC)SO.O=C1CC(F)C1 | C/C=C(/C[C@]1(O)C[C@@H](F)C1)SO | -14 ± 1 | 28 ± 1